Isomers, calculated energies in kJ/mol (electronic energies, gas phase; best shapes found; from a machine-learned potential, ±1.8 kJ/mol)

isomer,energy
C[C@@H]1[C@@H]2NCC(=O)N21,0
C[C@H]1OC2=CN[C@@H]1N2,273
C[C@H]1OC2=N[C@H]1NC2,285

isomer,energy
CC(C#N)SN,0
C=C(C=N)SN,67
[C-]#[N+]C(C)SN,88
CC1=NC1SN,147
CC1(SN)C=N1,171
CC12CN1S2=N,272

isomer,energy
N=C(N)/C=C/Cl,0
NC1=CC(Cl)N1,87
[NH-]C1=CC(Cl)[NH2+]1,194

isomer,energy
C[C@]12C[C@H]1[C@H](O)C(=S)NN2,0
C[C@]12C[C@H]1[C@H](O)[C@H]([S-])[NH+]=N2,116
C[C@]12C[C@H]1[C@H](O)[C@@H]([S-])[NH+]=N2,138